Loss of hydrogen fluoride, calculated barrier (electronic energies, gas phase; closed-shell steps only)

barrier in kcal/mol
CC(=O)CC(F)CC#N | CC(=O)/C=C\CC#N.F | 65.5 ± 0.6
N#CCC(F)CF | F.N#CC/C=C/F | 71.1 ± 0.5
CC(F)CC#N | C=CCC#N.F | 64.2 ± 0.4
OCCCC(O)F | F.O/C=C\CCO | 58.4 ± 0.5
FCCC1CC1 | C=CC1CC1.F | 62.3 ± 0.4
CC(C)C(F)CC(F)F | CC(C)C(F)/C=C\F.F | 68.4 ± 0.6
N#CCC(F)CCO | F.N#CC/C=C/CO | 64.6 ± 0.6
C=NOC(=O)CC(F)F | C=NOC(=O)/C=C/F.F | 64.8 ± 0.6
CP(C)C(F)CC1CCC1 | CP(C)/C=C/C1CCC1.F | 54.1 ± 0.7
COC(=O)C(C)F | C=CC(=O)OC.F | 63.5 ± 0.5
FCCc1ccccc1 | C=Cc1ccccc1.F | 61.4 ± 0.6
CC(=O)CC(F)P(C)C | CC(=O)/C=C/P(C)C.F | 55.2 ± 0.6
O=C(F)C1NCC1=O | F.O=C=C1NCC1=O | 66.8 ± 0.6
C=CCC(F)Cc1ccc(C)cc1 | C=C/C=C/Cc1ccc(C)cc1.F | 60.5 ± 0.9
CC#CCC(F)C(C)(C)C | CC#C/C=C\C(C)(C)C.F | 58.2 ± 0.7
CCCC(F)C(F)(F)F | CCCC(F)=C(F)F.F | 82.5 ± 0.6
CC#CC(F)CCC(C)=O | C=C=C=CCCC(C)=O.F | 70.2 ± 0.7
C[Si](C)(C)C(F)CC(F)F | C[Si](C)(C)/C=C/C(F)F.F | 56.7 ± 0.7
N#CCC(F)CF | C=C(F)CC#N.F | 71.1 ± 0.5
O=CC(F)CCl | F.O=C/C=C\Cl | 66.2 ± 0.4
OCCC(O)F | F.O=CCCO | 45.2 ± 0.4
C#CCC(F)CC(F)(F)F | C#C/C=C\CC(F)(F)F.F | 62.7 ± 0.7
C#CCCC(F)CCl | C#CCC/C=C/Cl.F | 62.9 ± 0.6
C=C(C)C(F)CCC#N | C=C(C)/C=C/CC#N.F | 60.9 ± 0.6
CC/C=C1\C\C1=C(\C)F | C=C=C1C/C1=C\CC.F | 72.5 ± 0.6